Lowest calculated barriers found (electronic energies, gas phase; products apart; closed-shell steps only)

reactant: CN(C)C1=CCCC1CCl
product: C=C1CCC=C1N(C)C.Cl
barrier: 2.51 ± 0.03 eV
reaction energy: +0.69 ± 0.03 eV

reactant: CN(C)C1=CCCC1CCl
product: CCl.CN(C)C1=CCC=C1
barrier: 3.28 ± 0.03 eV
reaction energy: +0.96 ± 0.03 eV

reactant: CSC1CCC=C1C(C)C
product: C=S.CC(C)C1=CCCC1
barrier: 1.97 ± 0.03 eV
reaction energy: +1.25 ± 0.03 eV

reactant: CSC1CCC=C1C(C)C
product: CC(C)C1=CCC=C1.CS
barrier: 2.24 ± 0.03 eV
reaction energy: +0.89 ± 0.03 eV

reactant: CSC1CCC=C1C(C)C
product: CS[C@@]12CC[C@@H]1[C@@H]2C(C)C
barrier: 3.26 ± 0.09 eV
reaction energy: +1.28 ± 0.03 eV

reactant: CSC1CCC=C1C(C)C
product: C/C=C\C(=C\SC)C(C)C
barrier: 3.74 ± 0.03 eV
reaction energy: +0.73 ± 0.03 eV

reactant: CSC1CCC=C1C(C)C
product: CS[C@@H]1[C@@H]2CC[C@]12C(C)C
barrier: 3.97 ± 0.09 eV
reaction energy: +1.28 ± 0.03 eV

reactant: CSC1CCC=C1C(C)C
product: C=C/C(=C(\C)SC)C(C)C
barrier: 4.15 ± 0.03 eV
reaction energy: +0.86 ± 0.03 eV

reactant: CC(=O)CC1C=CCC1
product: C[C@@]1(O)C[C@@H]2CC=C[C@@H]21
barrier: 2.16 ± 0.02 eV
reaction energy: +0.52 ± 0.02 eV

reactant: CC(=O)CC1C=CCC1
product: C=C1C[C@@H]2CC[C@@H](C2)O1
barrier: 2.69 ± 0.02 eV
reaction energy: +0.11 ± 0.02 eV

reactant: CC(=O)CC1C=CCC1
product: C=C/C=C(\C)CC(C)=O
barrier: 3.67 ± 0.02 eV
reaction energy: +0.51 ± 0.02 eV

reactant: CC(=O)CC1C=CCC1
product: C.O=C=CC1C=CCC1
barrier: 3.89 ± 0.02 eV
reaction energy: +1.16 ± 0.02 eV